Easiest reactions found, calculated (gas phase, no zero-point energy; reactants and products apart; closed-shell steps only)

From CC(=N)CC(C)N(P)C(C)=O
→ C=C(C)N.C=CN(P)C(C)=O: ΔE +114 ± 3 kJ/mol; barrier 276 ± 3 kJ/mol
→ C=C(N)CC(C)N(P)C(C)=O: ΔE +15 ± 3 kJ/mol; barrier 291 ± 3 kJ/mol
→ C=CCC(C)=N.CC(=O)NP: ΔE +86 ± 3 kJ/mol; barrier 360 ± 3 kJ/mol
→ CC#N.CC(=O)N(P)C(C)C: ΔE +31 ± 3 kJ/mol; barrier 429 ± 3 kJ/mol


From C#COC(N=N)NS[SiH3]
→ O=C=CN/N=C/NS[SiH3]: ΔE -146 ± 3 kJ/mol; barrier 65 ± 3 kJ/mol
→ C#CO/C(=N/N)NS[SiH3]: ΔE -27 ± 3 kJ/mol; barrier 287 ± 3 kJ/mol


From FC(F)(F)OC1=CC(Cc2ccccc2)C1
→ C=C(/C=C/Cc1ccccc1)OC(F)(F)F: ΔE -33 ± 5 kJ/mol; barrier 149 ± 5 kJ/mol
→ FC(F)(F)OC1=C[C@@H]2C[C@H]3C=CC=C[C@@H]3[C@H]12: ΔE +83 ± 5 kJ/mol; barrier 271 ± 5 kJ/mol
→ FC(F)(F)O[C@@]12C[C@H]3CC4=C[C@@H](C=C[C@@H]41)[C@H]32: ΔE +214 ± 5 kJ/mol; barrier 295 ± 5 kJ/mol


From O=C=C1CCCCS1
→ C=CCCC(=S)C=O: ΔE +73 ± 2 kJ/mol; barrier 262 ± 2 kJ/mol
→ O=C1SC12CCCC2: ΔE -6 ± 2 kJ/mol; barrier 285 ± 2 kJ/mol
→ O=C=C=CCCCS: ΔE +140 ± 2 kJ/mol; barrier 334 ± 9 kJ/mol
→ OC#CCCCC=S: ΔE +204 ± 2 kJ/mol; barrier 340 ± 2 kJ/mol
→ C=CCCSC#CO: ΔE +219 ± 2 kJ/mol; barrier 395 ± 2 kJ/mol
→ OC1=C2SCCCC12: ΔE +191 ± 2 kJ/mol; barrier 419 ± 3 kJ/mol


From C=C=C(CC)SS
→ C=CC(CC)=S=S: ΔE -53 ± 2 kJ/mol; barrier 100 ± 2 kJ/mol
→ CCC1=C(C)S1=S: ΔE +41 ± 2 kJ/mol; barrier 116 ± 2 kJ/mol
→ C#CC(=S)CC.S: ΔE +98 ± 2 kJ/mol; barrier 234 ± 2 kJ/mol


From C1O/C1=C1/CO1.O[C@@]1(Cl)C[C@H]1F
→ F[C@@H]1C[C@]1(Cl)O[C@]1([C@@H]2CO2)CO1: ΔE -175 ± 4 kJ/mol; barrier 159 ± 4 kJ/mol


From CSC1=CC(OC(C)=O)C1
→ C=C(/C=C/OC(C)=O)SC: ΔE -17 ± 3 kJ/mol; barrier 132 ± 3 kJ/mol
→ CSC1(OC(C)=O)C=CC1: ΔE +27 ± 3 kJ/mol; barrier 177 ± 3 kJ/mol
→ CC(=O)O.CSC1=CC=C1: ΔE +216 ± 3 kJ/mol; barrier 252 ± 3 kJ/mol
→ CSC1=C[C@@H]2O[C@](C)(O)[C@H]12: ΔE +105 ± 3 kJ/mol; barrier 271 ± 3 kJ/mol
→ C=C1O[C@H]2C[C@](SC)(C2)O1: ΔE +92 ± 3 kJ/mol; barrier 277 ± 3 kJ/mol
→ C=C(O)OC1C=C(SC)C1: ΔE +108 ± 3 kJ/mol; barrier 309 ± 3 kJ/mol


From C=C1NC(=C=O)S1.C=CC(=N)N
→ C=CC(N)(N)C(=O)C1=NC(=C)S1: ΔE -140 ± 4 kJ/mol; barrier 36 ± 4 kJ/mol